[R]c1cc(=O)[nH]c(=O)[nH]1 ([1,3] hydrogen shift): computed barriers for 24 substituents R (electronic energies, gas phase; lowest routes found)

R = amino: Nc1cc(=O)[nH]c(=O)[nH]1 → Nc1cc(=O)[nH]c(O)n1

barrier, kcal/mol
Nc1cc(=O)[nH]c(=O)[nH]1 → Nc1cc(=O)[nH]c(O)n1: 42.5 ± 0.6
O=c1cc(C2CC2)[nH]c(=O)[nH]1 → O=c1cc(C2CC2)nc(O)[nH]1: 43.8 ± 0.8
O=c1cc(S)[nH]c(=O)[nH]1 → O=c1cc(S)nc(O)[nH]1: 43.9 ± 0.6
O=c1cc(-c2cccs2)[nH]c(=O)[nH]1 → O=c1cc(-c2cccs2)nc(O)[nH]1: 44.0 ± 0.9
C=C(C)c1cc(=O)[nH]c(=O)[nH]1 → C=C(C)c1cc(=O)[nH]c(O)n1: 44.5 ± 0.8
CC(=O)Oc1cc(=O)[nH]c(=O)[nH]1 → CC(=O)Oc1cc(=O)[nH]c(O)n1: 44.6 ± 0.8
N#CCc1cc(=O)[nH]c(=O)[nH]1 → N#CCc1cc(=O)[nH]c(O)n1: 44.7 ± 0.8
O=c1cc(Cl)[nH]c(=O)[nH]1 → O=c1cc(Cl)nc(O)[nH]1: 44.8 ± 0.6
N#Cc1cc(=O)[nH]c(=O)[nH]1 → N#Cc1cc(=O)[nH]c(O)n1: 44.8 ± 0.7
O=c1cc(Br)[nH]c(=O)[nH]1 → O=c1cc(Br)nc(O)[nH]1: 44.9 ± 0.6
COc1ccc(-c2cc(=O)[nH]c(=O)[nH]2)cc1 → COc1ccc(-c2cc(=O)[nH]c(O)n2)cc1: 44.9 ± 1.1
CP(C)c1cc(=O)[nH]c(=O)[nH]1 → CP(C)c1cc(=O)[nH]c(O)n1: 45.3 ± 0.8
O=c1cc[nH]c(=O)[nH]1 → O=c1ccnc(O)[nH]1: 45.5 ± 0.6
O=c1cc(OC(F)(F)F)[nH]c(=O)[nH]1 → O=c1cc(OC(F)(F)F)nc(O)[nH]1: 45.7 ± 0.9
O=c1cc(C(F)F)[nH]c(=O)[nH]1 → O=c1cc(C(F)F)nc(O)[nH]1: 45.8 ± 0.8
O=c1cc(C2CCC2)[nH]c(=O)[nH]1 → O=c1cc(C2CCC2)nc(O)[nH]1: 46.0 ± 0.8
O=c1cc(CF)[nH]c(=O)[nH]1 → O=c1cc(CF)nc(O)[nH]1: 46.3 ± 0.7
C[Si](C)(C)c1cc(=O)[nH]c(=O)[nH]1 → C[Si](C)(C)c1cc(=O)[nH]c(O)n1: 46.8 ± 0.8
O=c1cc(CO)[nH]c(=O)[nH]1 → O=c1cc(CO)nc(O)[nH]1: 47.4 ± 0.7
COCc1cc(=O)[nH]c(=O)[nH]1 → COCc1cc(=O)[nH]c(O)n1: 47.6 ± 0.8
O=C(O)c1cc(=O)[nH]c(=O)[nH]1 → O=C(O)c1cc(=O)[nH]c(O)n1: 48.4 ± 0.8
O=c1cc(B(O)O)[nH]c(=O)[nH]1 → O=c1cc(B(O)O)nc(O)[nH]1: 48.9 ± 0.8
NCc1cc(=O)[nH]c(=O)[nH]1 → NCc1cc(=O)[nH]c(O)n1: 48.9 ± 0.7
CC(=O)c1cc(=O)[nH]c(=O)[nH]1 → CC(=O)c1cc(=O)[nH]c(O)n1: 49.0 ± 0.8